Calculated start, saddle point and product (gas phase, electronic energies; machine-learned potential, ±0.5 kcal/mol)

CONC[BH-]1C[NH2+]1 → CONCB1CN1.[H][H] (loss of hydrogen)

Start (Å)
C -0.560 -2.773 -1.784
O -0.477 -1.364 -1.806
N 0.318 -0.951 -0.677
C -0.495 -0.077 0.162
B 0.393 0.678 1.246
C -0.084 2.072 1.775
N 0.985 2.095 0.711
H 0.426 -3.228 -1.886
H -1.185 -3.053 -2.629
H -1.019 -3.123 -0.857
H 1.042 -0.390 -1.114
H -1.234 -0.700 0.671
H -1.064 0.634 -0.455
H 1.215 0.089 1.881
H 0.271 2.491 2.705
H -0.997 2.534 1.420
H 0.702 2.480 -0.175
H 1.888 2.424 1.004

Saddle point (Å), 49.5 kcal/mol above the start
C -0.256 -2.695 -1.715
O -0.375 -1.300 -1.907
N 0.373 -0.645 -0.868
C -0.566 -0.070 0.093
B 0.195 0.833 1.134
C -0.147 2.189 1.792
N 0.925 2.231 0.790
H 0.785 -3.010 -1.772
H -0.831 -3.156 -2.514
H -0.672 -2.996 -0.751
H 0.817 0.114 -1.376
H -1.075 -0.897 0.591
H -1.342 0.524 -0.406
H 1.137 0.215 1.787
H 0.151 2.498 2.783
H -1.096 2.599 1.467
H 0.598 2.538 -0.118
H 1.502 0.868 1.184

Product (Å), 27.9 kcal/mol from the start
C 0.324 -2.588 -1.726
O -0.422 -1.415 -1.980
N 0.135 -0.357 -1.183
C -0.860 0.022 -0.185
B -0.434 1.313 0.571
C -0.532 2.365 1.721
N 0.434 2.342 0.597
H 1.361 -2.473 -2.045
H -0.155 -3.377 -2.301
H 0.302 -2.844 -0.666
H 0.223 0.401 -1.851
H -0.959 -0.795 0.533
H -1.854 0.161 -0.629
H 1.192 -0.508 2.598
H -0.130 2.138 2.704
H -1.245 3.181 1.714
H 1.297 2.815 0.419
H 1.449 -0.542 1.901

Changing bonds at start, saddle and product (Å; atoms numbered as listed): B5–H14 1.19, 1.30, 3.17; N7–H18 1.01, 1.53, 3.32; H14–H18 2.58, 0.96, 0.74